Computed reactions and their energies (gas phase, no zero-point energy; reactants and products apart; closed-shell steps only; machine-learned potential, ±0.03 eV)

C[C@H]1[C@](C)([CH:3]=[NH:4])O[CH2:2]C=[CH:1]1 → C[C@H]1[C@@]2(C)O[CH:2]=C[C@@H:1]1[C@@H:3]2[NH2:4] (rearrangement): broken C2-H5; formed C1-C3, N4-H5; ΔE +0.12 eV

C[C@@H:1]1C=[CH:2]CO[C@@:3]1(C)C=[NH:4] → C/[CH:1]=C\[CH:2]1CO[C:3](C)=C[NH:4]1 ([3,3] sigmatropic shift): broken C1-C3; formed C2-N4; ΔE +0.20 eV

C[C@@]1([CH:3]=[NH:4])OC[CH:2]=C[C@H:1]1C → C[C@@]12OC[C@@H:2](C=[C:1]1C)[C@H:3]2[NH2:4] (rearrangement): broken C1-H5; formed C2-C3, N4-H5; ΔE -0.19 eV

C[C@@H]1C=CCO[C@@:1]1(C)[CH:2]=[NH:3] → C[C@@H]1C=CCO[C@@H:1]1C.[CH:2]#[N:3] (loss of hydrogen cyanide): broken C1-C2, N3-H4; formed C1-H4; ΔE +0.41 eV

C[O:1][C@H:2]1CCS[C@H](F)[CH2:3]1 → C[OH:1].FC1SCC[CH:2]=[CH:3]1 (loss of methanol): broken O1-C2, C3-H4; formed O1-H4; ΔE +0.82 eV

C[O:1][C@@H:2]1C[C@@H](F)SC[CH2:3]1 → C[OH:1].FC1C[CH:2]=[CH:3]CS1 (loss of methanol): broken O1-C2, C3-H4; formed O1-H4; ΔE +0.81 eV

CO[C@@H]1C[C@@H](F)[S:3][CH2:2][CH2:1]1 → CO[C@H](C[C@@H](F)[SH:3])[CH:1]=[CH2:2] (rearrangement): broken C1-H4, C2-S3; formed S3-H4; ΔE +1.00 eV

CO[C@H]1C[CH2:1][S:2][C@H:3]([F:4])C1 → COC(C[CH2:1][F:4])C[CH:3]=[S:2] (rearrangement): broken C1-S2, C3-F4; formed C1-F4; ΔE +0.90 eV

CO[C@H:1]1[CH2:2]CS[C@H](F)[CH2:3]1 → CO[CH2:1][C@@H:2]1CS[C@H](F)[CH2:3]1 (rearrangement): broken C1-C3, C2-H4; formed C1-H4, C2-C3; ΔE +0.08 eV

C[C:4]1(SN)N[CH2:5]1.C[CH:1]1[CH2:2][B:3]1O → C[C:4]1(SN)N[CH2:5][B:3]1O.C[CH:1]=[CH2:2] (exchange): broken C1-B3, C2-B3, C4-C5; formed B3-C4, B3-C5; ΔE -1.05 eV

CC(=O)[P:3](C(O)=[CH2:4])[O:2]C(N)=[CH2:1] → CC(=O)/[P:3]=C(\O)[CH2:4][CH2:1]C(N)=[O:2] ([3,3] sigmatropic shift): broken O2-P3; formed C1-C4; ΔE -1.14 eV

C=C(N)OP(C(=[CH2:1])[OH:2])[C:3](C)=[O:4] → C=C(N)OP1C(=[O:2])[CH2:1][C:3]1(C)[OH:4] (rearrangement): broken O2-H5; formed C1-C3, O4-H5; ΔE +0.06 eV

C=C(N)O[P:1](C(O)=[CH2:2])[C:3](=O)[CH3:4] → C=C(N)O/[P:1]=C(/O)[CH3:2].O=[C:3]=[CH2:4] (loss of ketene): broken P1-C3, C4-H5; formed C2-H5; ΔE +1.28 eV

C=C(O)P(C(C)=O)[O:3][C:1](=C)[NH2:2] → C=C(O)P(C(C)=O)[OH:3].C=[C:1]=[NH:2] (fragmentation): broken C1-O3, N2-H4; formed O3-H4; ΔE +0.87 eV